Computed reactions, easiest found (gas phase, no zero-point energy; reactants and products apart; closed-shell steps only)

reaction, barrier, reaction energy (kcal/mol)
O=C1C[C@@]12C(=O)[C@H]2Br>>C=C1C(=O)C1Br.[C-]#[O+]  17.1 ± 0.6  -14.6 ± 0.6
O=C1C[C@@]12C(=O)[C@H]2Br>>O=C(Br)/C=C1/CC1=O  20.3 ± 0.6  -26.8 ± 0.6
C=CCCSCc1ccco1>>C=C1CC=CO1.C=CCC=S  51.5 ± 0.8  38.4 ± 0.8
C=CCCSCc1ccco1>>C=C.C=CSCc1ccco1  77.9 ± 2.1  26.0 ± 0.8
C=CCCSCc1ccco1>>C=CCCS/C=C\C=C/C=O  83.5 ± 0.8  15.2 ± 0.8
C=CCCSCc1ccco1>>C=C[C@@H]1CSC[C@@H]2C=C[C@@H]1O2  84.2 ± 0.8  50.2 ± 0.8
C=CCCSCc1ccco1>>c1coc(C2CCCCS2)c1  88.3 ± 0.8  -22.7 ± 0.8
C=CCCSCc1ccco1>>C=CC[C@@H](S)[C@H]1C=COC1=C  89.5 ± 0.8  13.8 ± 0.8
C=CCCSCc1ccco1>>C=C[C@@H]1CSC[C@@]12CC=CO2  96.2 ± 0.8  -4.1 ± 0.8
COC(N)(CCS)NO>>CO.N/C(CCS)=[NH+]\[O-]  29.2 ± 0.6  10.4 ± 0.6
COC(N)(CCS)NO>>CO.N/C(CCS)=N/O  44.5 ± 0.6  3.7 ± 0.6
COC(N)(CCS)NO>>CO.N=C(CCS)NO  46.6 ± 0.6  9.4 ± 0.6
COC(N)(CCS)NO>>COC([NH3+])(CCS)[N-]O  50.6 ± 0.7  41.1 ± 0.6
COC(N)(CCS)NO>>COC(=N)CCS.NO  57.6 ± 0.6  8.3 ± 0.6
COC(N)(CCS)NO>>C=CC(N)(NO)OC.S  75.1 ± 0.7  22.0 ± 0.6
S[C@@]12N=C[C@@H]1[C@@]2(Cl)Br>>SC1=NC=CC1(Cl)Br  14.4 ± 2.1  -49.9 ± 0.6
CC1(P)CC=C(/C=C\N)S1>>CC1(P)CC/C(=C\C=N)S1  27.3 ± 0.7  -0.2 ± 0.7
FC(F)(F)OC1=CC1>>C=C[C]OC(F)(F)F  31.4 ± 0.6  8.9 ± 0.6
FC(F)(F)OC1=CC1>>C#CCOC(F)(F)F  60.5 ± 2.1  -19.8 ± 0.6
FC(F)(F)OC1=CC1>>C#CCF.O=C(F)F  61.1 ± 0.6  -8.5 ± 0.6
FC(F)(F)OC1=CC1>>FC1=CC1.O=C(F)F  73.8 ± 0.6  13.4 ± 0.6
Nc1ccc(C2=CC2)cc1>>NC1=CCC(=C2C=C2)C=C1  79.7 ± 0.7  39.7 ± 0.7
Nc1ccc(C2=CC2)cc1>>N=C1C=CC(C2=CC2)=CC1  80.6 ± 0.7  27.3 ± 0.7
Nc1ccc(C2=CC2)cc1>>NC1=C=CC(=C2CC2)C=C1  136.6 ± 0.7  52.6 ± 0.8
OCCC1=CC1S>>OCCC1(S)C=C1  42.7 ± 0.5  3.5 ± 0.5
OCCC1=CC1S>>C=C1CC1S.C=O  43.4 ± 0.5  9.3 ± 0.5
OCCC1=CC1S>>OCC/C=C/C=S  44.1 ± 0.5  -34.5 ± 0.5
OCCC1=CC1S>>C=O.CC1=CC1S  94.4 ± 0.5  18.0 ± 0.5
F[C@@]12CC[C@@H](CN1S)C2>>FC12CCC(C[NH+]1[S-])C2  44.0 ± 0.6  10.0 ± 0.7
C/C(Br)=C(/O)C(C)Br>>Br.C=C(Br)/C(O)=C/C  39.5 ± 0.6  22.7 ± 0.6
C/C(Br)=C(/O)C(C)Br>>C/C=C(\O)C(C)(Br)Br  43.6 ± 2.1  4.3 ± 0.6
C/C(Br)=C(/O)C(C)Br>>Br.C=C/C(O)=C(\C)Br  52.0 ± 0.6  18.9 ± 0.6
C/C(Br)=C(/O)C(C)Br>>C/C(Br)=C(/O)CCBr  63.4 ± 0.6  -0.3 ± 0.6
C/C(Br)=C(/O)C(C)Br>>Br.C=C=C(O)C(C)Br  63.5 ± 0.6  37.6 ± 0.6
C/C(Br)=C(/O)C(C)Br>>Br.CC(=C=O)C(C)Br  70.8 ± 0.6  14.9 ± 0.6
C/C(Br)=C(/O)C(C)Br>>C[C@H](Br)C(=O)[C@@H](C)Br  83.0 ± 0.6  -7.1 ± 0.6
C/C(Br)=C(/O)C(C)Br>>C.C=C(Br)/C(O)=C/Br  83.9 ± 2.1  23.4 ± 0.6
C1OC2=C1S2.C=N/N=C\O>>[OH+]=C/N=N/CC1=C([S-])CO1  1.1 ± 2.1  -63.6 ± 2.1
CO[C@@H]1CC2=N[C@H]1C(N)=NC2>>C=C1CC(OC)C=N1.N#CN  24.8 ± 0.8  -15.7 ± 0.8
CO[C@@H]1CC2=N[C@H]1C(N)=NC2>>C=N/C(N)=C\C(CC#N)OC  47.2 ± 2.1  -26.3 ± 0.8